Loss of hydrogen chloride, calculated barrier (gas phase, electronic energies; closed-shell steps only; ±0.6 kcal/mol)

barrier in kcal/mol
- C=C(Cl)C(N)COCC → C#CC(N)COCC.Cl: 71.8
- C=CSC(C)CCCl → C=CSC(C)C=C.Cl: 61.7
- N=N/C=N/OCCCl → C=CO/N=C/N=N.Cl: 65.7
- C[C@@]1(Cl)[C@@]2(O)C[C@H](O2)[C@]1(C)Cl → C=C1[C@@H]2C[C@@](O)(O2)[C@@]1(C)Cl.Cl: 61.6
- PCC#CC(S)Cl → Cl.PC=C=C=CS: 48.6
- CC1=CC(Cl)(CF)C1 → CC1=C/C(=C\F)C1.Cl: 52.8